Computed activation energies (electronic energies, gas phase; relative to separate molecules; machine-learned potential, ±1 kcal/mol)

CC(=O)c1ccccc1.c1c[nH]cn1
1. CC(=O)[C@@]12C=C[C@@H](C=C1)[C@H]1NC=N[C@H]12; Ea = 41.9 kcal/mol
2. CC(=O)C1=CC=C[C@H]2[C@@H]1[C@H]1C=N[C@@H]2N1; Ea = 43.7 kcal/mol
3. CC(=O)[C@]1([C@H]2C=NC=N2)C=CC=CC1; Ea = 61.7 kcal/mol
4. C.O=C(c1ccccc1)n1ccnc1; Ea = 80.7 kcal/mol